Calculated reactions, lowest barriers found (gas phase, electronic energies; relative to separate molecules; products apart, ions in contact; from a machine-learned potential, ±4 kJ/mol)

From C/C=C1\NCS1.F/C=C\C(=S)S
→ CCC1=[NH+]CS1.F/C=C\C(=S)[S-]: Ea = 40 kJ/mol; energy change -4 kJ/mol
→ C[C@H](S[C@@H](S)/C=C\F)C1=NCS1: Ea = 63 kJ/mol; energy change -93 kJ/mol
→ C[C@H]1[C@@]2(NCS2)S[C@@]1(S)/C=C\F: Ea = 81 kJ/mol; energy change -71 kJ/mol
→ C[C@H]1SC(S)=C[C@H](F)[C@@]12NCS2: Ea = 105 kJ/mol; energy change -157 kJ/mol
→ C=CC1=NCS1.FCC=C(S)S: Ea = 105 kJ/mol; energy change -4 kJ/mol
→ C[C@H](C1=NCS1)[C@@H](CF)C(=S)S: Ea = 129 kJ/mol; energy change -140 kJ/mol
→ FC(C=C(S)S)C/C=C1\NCS1: Ea = 198 kJ/mol; energy change -75 kJ/mol
→ C/C=C1\N[C@H]([C@@H](F)C=C(S)S)S1: Ea = 211 kJ/mol; energy change -87 kJ/mol